Easiest computed reactions found for CC1C=CCC1, by partner (electronic energies, gas phase; relative to the pair in contact; closed-shell steps only; machine-learned potential, ±1.5 kJ/mol)

| partner | products | barrier (kJ/mol) | reaction energy (kJ/mol) |
|---|---|---|---|
| methaniminium | CC1=CC(C[NH3+])CC1 | 35 | -127 |
| methoxymethyl cation | C[OH+]C[C@@H]1C=CC[C@H]1C | 16 | -73 |
| chloride | C[CH-]/C=C\CCCl | 311 | +238 |
| acetylium | CC(=[OH+])[C@@H]1C=CC[C@@H]1C | 14 | -86 |
| hydroperoxide ion | C[C@@H]1CC[C@H](O[O-])C1 | 25 | -64 |